Isomers by computed energy, kcal/mol (gas phase, no zero-point energy; best shapes found)

| isomer | energy |
|---|---|
| CC/C(C=O)=C\Cl | 0.0 |
| CCOC=C=CCl | 35.7 ± 0.5 |
| C#CC(Cl)OCC | 38.4 ± 0.5 |
| C/C=[O+]/[CH-]/C=C\Cl | 61.3 ± 2.1 |

| isomer | energy |
|---|---|
| COC(C)SSC | 0.0 |
| COCCSSC | 3.8 ± 0.5 |
| COCSCSC | 10.7 ± 0.5 |

| isomer | energy |
|---|---|
| NC(=O)CSSCC(F)F | 0.0 |
| N=C(O)CSSCC(F)F | 13.9 ± 0.7 |
| [NH3+]/C([O-])=C\SSCC(F)F | 34.3 ± 0.7 |

| isomer | energy |
|---|---|
| C=C(C)C1=C(N)CCN1 | 0.0 |
| C=C(C)C1NCCC1=N | 2.5 ± 0.6 |
| C=C(C)C(C#N)NCC | 3.3 ± 0.6 |
| CC(C)=CC(=N)CC=N | 5.0 ± 0.6 |
| C=NC(C(=C)C)C(=C)N | 17.3 ± 0.6 |

| isomer | energy |
|---|---|
| N=C(F)/C=N\O | 0.0 |
| N/C(F)=C\N=O | 11.0 ± 0.4 |
| NC(F)C#[N+][O-] | 18.4 ± 0.4 |
| NC(F)=C=NO | 31.7 ± 0.4 |

| isomer | energy |
|---|---|
| C/N=C/C=N/C(=O)C(C)=O | 0.0 |
| CNC=C=NC(=O)C(C)=O | 19.0 ± 0.7 |
| C=C(O)C(=O)N=C=CNC | 22.8 ± 0.7 |
| C/N=C/C1=NC1(O)C(C)=O | 23.9 ± 0.7 |

| isomer | energy |
|---|---|
| ClC1=CCSC1(Cl)C1C=C1 | 0.0 |
| C=CC(Cl)(Cl)C(=S)C1C=C1 | 20.1 ± 0.7 |
| C=CC(Cl)(Cl)C(S)=C1C=C1 | 24.0 ± 0.7 |

| isomer | energy |
|---|---|
| C=C=C1CC(Cl)OC=C1C | 0.0 |
| C#CC1=C(C)COC(Cl)C1 | 3.7 ± 0.7 |
| C=C=C1CC(Cl)OCC1=C | 8.3 ± 0.7 |
| C#CC(/C=C/Cl)=C(\C)CO | 20.7 ± 0.7 |

| isomer | energy |
|---|---|
| C=C/C(F)=C/C(O)=N/OC | 0.0 |
| C=CC1(F)CC(=O)N1OC | 1.6 ± 0.7 |
| C=CC(F)(C=C=O)NOC | 16.5 ± 0.7 |
| C=CC1(F)C=C(O)N1OC | 29.4 ± 0.7 |

| isomer | energy |
|---|---|
| N=C1CN[Si](N)(S)N1 | 0.0 |
| NC1=N[Si](N)(S)NC1 | 0.8 ± 0.6 |
| NC1=[NH+][Si](N)([S-])NC1 | 4.4 ± 0.6 |
| NC1=N[Si](N)([S-])[NH2+]C1 | 8.3 ± 0.6 |
| CN[Si](N)(S)N=C=N | 10.9 ± 0.6 |